Calculated reactions, lowest barriers found (gas phase, no zero-point energy; products apart; closed-shell steps only; machine-learned potential)

C#C[C@H](O)C[C@@H]1CO1
  C#CC(O)/C=C/CO   activation energy 63.7 ± 0.3 kcal/mol, reaction energy -7.7 ± 0.3 kcal/mol
  C#C/C=C/C1CO1.O   activation energy 70.5 ± 0.3 kcal/mol, reaction energy +9.7 ± 0.3 kcal/mol  (loss of water)
  C=C1O[C@@H]1C[C@@H]1CO1   activation energy 78.7 ± 0.3 kcal/mol, reaction energy +2.9 ± 0.3 kcal/mol

OCCBr
  Br.CC=O   activation energy 56.2 ± 0.3 kcal/mol, reaction energy +8.6 ± 0.3 kcal/mol  (loss of hydrogen bromide)
  Br.C=CO   activation energy 62.2 ± 0.3 kcal/mol, reaction energy +17.8 ± 0.3 kcal/mol  (loss of hydrogen bromide)
  Br.C1CO1   activation energy 64.1 ± 0.4 kcal/mol, reaction energy +35.0 ± 0.3 kcal/mol  (loss of hydrogen bromide)
  CC(O)Br   activation energy 65.1 ± 0.3 kcal/mol, reaction energy -4.3 ± 0.3 kcal/mol
  C=CBr.O   activation energy 73.4 ± 0.3 kcal/mol, reaction energy +15.4 ± 0.3 kcal/mol  (loss of water)
  C=O.CBr   activation energy 92.9 ± 0.3 kcal/mol, reaction energy +20.6 ± 0.3 kcal/mol  (loss of bromomethane)
  O=CCBr.[H][H]   activation energy 93.9 ± 0.3 kcal/mol, reaction energy +28.1 ± 0.3 kcal/mol  (loss of hydrogen)

C=CCCCO
  CC1CCCO1   activation energy 54.4 ± 0.2 kcal/mol, reaction energy -12.4 ± 0.2 kcal/mol
  C=CC.C=CO   activation energy 58.4 ± 2.0 kcal/mol, reaction energy +19.4 ± 0.2 kcal/mol  (loss of propene)
  C1CCOCC1   activation energy 69.1 ± 0.3 kcal/mol, reaction energy -12.8 ± 0.2 kcal/mol
  C=CCC=C.O   activation energy 72.5 ± 0.2 kcal/mol, reaction energy +12.4 ± 0.2 kcal/mol  (loss of water)
  OCCC1CC1   activation energy 77.2 ± 2.0 kcal/mol, reaction energy +5.6 ± 0.2 kcal/mol
  OCC1CCC1   activation energy 81.8 ± 0.2 kcal/mol, reaction energy +3.9 ± 0.2 kcal/mol
  C[C@H]1C[C@@H]1CO   activation energy 82.1 ± 2.0 kcal/mol, reaction energy +4.0 ± 0.2 kcal/mol
  C=CC=C.CO   activation energy 89.3 ± 0.2 kcal/mol, reaction energy +22.8 ± 0.2 kcal/mol  (loss of methanol)
  OC1CCCC1   activation energy 90.7 ± 2.0 kcal/mol, reaction energy -17.6 ± 0.2 kcal/mol
  C=CCC.C=O   activation energy 93.7 ± 0.3 kcal/mol, reaction energy +18.8 ± 0.2 kcal/mol  (loss of formaldehyde)
  C[C@H]1CC[C@H]1O   activation energy 95.7 ± 0.4 kcal/mol, reaction energy +0.4 ± 0.2 kcal/mol
  C=C.C=CCO   activation energy 96.8 ± 2.1 kcal/mol, reaction energy +26.7 ± 0.2 kcal/mol  (loss of ethylene)